Computed reactions, easiest found (electronic energies, gas phase; products apart; closed-shell steps only)

From N[C@H]1S[C@@H]2O[C@H]1C2=C=O

| product | barrier (kJ/mol) | reaction energy (kJ/mol) | kind |
|---|---|---|---|
| NC(C=O)SC=C=C=O | 113 ± 3 | -37 ± 3 |  |
| N[C@H]1SC(=O)C2=CO[C@@H]21 | 149 ± 3 | -62 ± 3 | [1,3] shift of a group |
| OC1=C2[C@H]3O[C@@H]2[C@@H](N1)S3 | 265 ± 3 | 80 ± 3 |  |

From C[C@@H]([C@@H](C)C=O)[C@H](F)S

| product | barrier (kJ/mol) | reaction energy (kJ/mol) | kind |
|---|---|---|---|
| C[C@H]1[C@@H](C)[C@H](O)S[C@H]1F | 152 ± 3 | -53 ± 3 |  |
| C[C@@H](C=O)[C@H](C)C=S.F | 195 ± 3 | 48 ± 3 | loss of hydrogen fluoride |
| C/C(=C\S)C(C)C=O.F | 244 ± 3 | 39 ± 3 | loss of hydrogen fluoride |
| C/C=C(/F)S.C/C=C/O | 257 ± 3 | 135 ± 3 |  |
| C/C(=C\O)[C@H](C)[C@H](F)S | 298 ± 3 | 22 ± 3 | [1,3] hydrogen shift |
| C[C@H]1[C@@H](C)COS[C@H]1F | 308 ± 9 | 28 ± 3 |  |
| CCC(C)C=O.FC=S | 345 ± 3 | 84 ± 3 |  |

From NC(=O)NC(=S)Nc1ccco1

| product | barrier (kJ/mol) | reaction energy (kJ/mol) | kind |
|---|---|---|---|
| N=C(N)O.S=C=Nc1ccco1 | 173 ± 4 | 146 ± 4 |  |
| NC(=O)N/C(S)=N\c1ccco1 | 182 ± 4 | 67 ± 4 | [1,3] hydrogen shift |
| N=C(S)Nc1ccco1.N=C=O | 185 ± 4 | 148 ± 4 | loss of isocyanic acid |
| [NH3+]/C([O-])=N/C(=S)Nc1ccco1 | 221 ± 4 | 154 ± 4 | [1,3] hydrogen shift |
| N/C([O-])=N/C(=S)[NH2+]c1ccco1 | 244 ± 4 | 133 ± 4 | [1,3] hydrogen shift |
| N=C=O.NC(=S)Nc1ccco1 | 247 ± 4 | 90 ± 4 | loss of isocyanic acid |
| NC(=O)N=C=S.Nc1ccco1 | 247 ± 4 | 111 ± 4 |  |
| NC(=O)NC([S-])/N=C1\C=CC=[O+]1 | 331 ± 4 | 271 ± 9 | [1,2] hydrogen shift |

From C/[N+]([BH2-]O)=C/CC#N

| product | barrier (kJ/mol) | reaction energy (kJ/mol) | kind |
|---|---|---|---|
| C[OH+][BH2-]/N=C\CC#N | 313 ± 2 | 108 ± 2 | [1,3] shift of a group |
| C.N#CC/C=N\BO | 331 ± 2 | -73 ± 2 | loss of methane |
| BO.CC#N.[C-]#[N+]C | 386 ± 3 | 135 ± 2 |  |